Isomers, calculated energies in kcal/mol (electronic energies, gas phase; best shapes found; machine-learned potential, ±1 kcal/mol)

O=c1c(C(F)(F)F)cccn1[N+](=O)[O-]  0
O=NOC1(C(F)(F)F)C=CC=NC1=O  1
O=[N+]([O-])Oc1ncccc1C(F)(F)F  4
O=NOn1cccc(C(F)(F)F)c1=O  5